Computed activation energies (electronic energies, gas phase; relative to separate molecules; closed-shell steps only; machine-learned potential)

**C[C@@]1(CF)C[C@H]1N=O**
  C=C(CF)C/C=N/O   activation energy 48.0 ± 0.6 kcal/mol
  C/C(=C/F)C/C=N/O   activation energy 50.4 ± 0.6 kcal/mol
  CC1(CF)C/C1=N/O   activation energy 63.1 ± 0.6 kcal/mol  ([1,3] hydrogen shift)

**FC1=CC2(C=C1)CC2**
  C/C=C1\C=CC(F)=C1   activation energy 54.5 ± 2.1 kcal/mol
  CCC1=C=CC(F)=C1   activation energy 71.9 ± 0.6 kcal/mol

**C=C(C)N(C)P1NS1.C=C=C(S)OC**
  C=C(C(=S)OC)C(C)(C)N(C)P1NS1   activation energy 14.5 ± 1.0 kcal/mol  (addition)

**OC[OH+]CC(F)F**
  C=O.[OH2+]CC(F)F   activation energy 15.3 ± 0.5 kcal/mol  (loss of formaldehyde)
  CC(F)(F)[OH+]CO   activation energy 49.4 ± 0.5 kcal/mol
  F.OC[OH+]/C=C\F   activation energy 77.0 ± 0.5 kcal/mol  (loss of hydrogen fluoride)

**O=C=NC1=N[C@@H]2C[C@]12O**
  O=C=NC1=C(O)CC=N1   activation energy 25.9 ± 2.1 kcal/mol  (ring opening)
  O=C1CC2(O)C=NC2=N1   activation energy 47.5 ± 2.1 kcal/mol  ([1,5] shift of a group)
  O=CN=C=NC1CC1=O   activation energy 67.7 ± 0.6 kcal/mol
  CC1N=C(N=C=O)C1=O   activation energy 70.5 ± 0.6 kcal/mol

**CC1(CBr)CNCO1**
  C=NCC(C)(O)CBr   activation energy 54.8 ± 0.6 kcal/mol
  CC1(Br)CNCOC1   activation energy 55.7 ± 0.7 kcal/mol
  C=C(CBr)CNCO   activation energy 69.2 ± 0.6 kcal/mol
  C/C(=C/Br)CNCO   activation energy 72.9 ± 0.6 kcal/mol

**CC#CC(C)F.ON1C=CSC1**
  C=C=C([C@@H]1CN(O)CS1)[C@@H](C)F   activation energy 33.6 ± 0.8 kcal/mol  (addition)
  CC(F)=C=C(C)C1CSCN1O   activation energy 34.8 ± 0.8 kcal/mol  (addition)

**CCC1=NC[C@@H]([SiH3])[C@H](CO)C1**
  CC[C@@]12C[C@@H](CO1)[C@H]([SiH3])CN2   activation energy 47.2 ± 0.8 kcal/mol
  C=O.CCC1=NCC([SiH3])CC1   activation energy 93.9 ± 0.8 kcal/mol  (loss of formaldehyde)

**C=C=C(C)C(N=C=CS)OC**
  C=C=C(C)/C=N/C=C/S.C=O   activation energy 41.2 ± 0.8 kcal/mol  (loss of formaldehyde)
  C=C=C(C)C(/N=C1/CS1)OC   activation energy 46.8 ± 0.8 kcal/mol
  C=C/C(C)=C/N=C=CS.C=O   activation energy 48.0 ± 0.8 kcal/mol  (loss of formaldehyde)
  C=C=C(C)C(/N=C\C=S)OC   activation energy 57.7 ± 0.8 kcal/mol  ([1,3] hydrogen shift)

**C[C@@H]1C2=NCC[C@@]2(C)[C@@H]1C**
  C=CC1(C)CCN=C1CC   activation energy 84.7 ± 0.7 kcal/mol
  C.C[C@@H]1C2=C(CC=N2)[C@@H]1C   activation energy 85.3 ± 0.7 kcal/mol  (loss of methane)

**CC(CF)/N=C/S**
  CC(CF)NC=S   activation energy 29.7 ± 0.5 kcal/mol  ([1,3] hydrogen shift)
  C=C(C)/N=C/S.F   activation energy 65.0 ± 0.5 kcal/mol  (loss of hydrogen fluoride)
  C=CCF.N=CS   activation energy 72.4 ± 0.5 kcal/mol
  CC(CF)N=C=S.[H][H]   activation energy 78.4 ± 0.5 kcal/mol  (loss of hydrogen)
  CCC(F)/N=C\S   activation energy 113.2 ± 0.6 kcal/mol

**C#CC(Br)(NC)PNC**
  C#CC(NC)=[PH]=[NH+]C.[Br-]   activation energy 13.1 ± 0.6 kcal/mol  (dissociation)
  C=C=C(Br)NC.CN=P   activation energy 41.8 ± 0.6 kcal/mol
  C=C(Br)C(NC)=[PH]=NC   activation energy 58.3 ± 0.7 kcal/mol
  CNPC1(Br)[C-]=C[NH+]1C   activation energy 60.5 ± 0.7 kcal/mol  (ring closure (ring of 4))
  CNPC1=C(Br)CCN1   activation energy 64.2 ± 0.6 kcal/mol